Isomers, calculated energies in kcal/mol (electronic energies, gas phase; best shapes found; from a machine-learned potential, ±0.8 kcal/mol)

isomer,energy
CCC(=O)N=C=CO,0.0
CC/C(O)=N/C#CO,12.7
C/C=C(\O)NC#CO,29.4

---

isomer,energy
C=C[C@]1(Cl)SCCC[C@@]1(C)N,0.0
C=C[C@@](C)(N)[C@]1(Cl)CCCS1,1.8
CS[C@@]1(Cl)C=C[C@H](C)[C@@]1(C)N,3.5
CS/C(Cl)=C\CC/C=C(\C)N,15.2
C=C[C@@](C)(N)[C@](Cl)(C=C)SC,24.9